Calculated reactions (gas phase, no zero-point energy; closed-shell steps only; from a machine-learned potential)

Reactions of O=[N+]([O-])C(O)C=[N+]([O-])[O-]
→ O=[N+]([O-])C(O)[C]N([O-])O: barrier 2.44 ± 0.03 eV  ([1,3] hydrogen shift)
→ O=[N+]([O-])/C=C(\O)N([O-])O: barrier 3.27 ± 0.03 eV  ([1,3] hydrogen shift)

Reactions of C#CCc1ccc(Br)s1
→ BrC1=CC2C=CC=C2S1: barrier 2.93 ± 0.03 eV
→ C#C/C=C1/C=CC(Br)S1: barrier 3.92 ± 0.03 eV  ([1,5] hydrogen shift)
→ C#CCC=C=CC(=S)Br: barrier 4.45 ± 0.03 eV
→ C#CCC(=S)C=C=CBr: barrier 4.65 ± 0.03 eV

Reactions of N=C=C=C=C1CN1
→ N=C=C=C1CC1=N: barrier 1.50 ± 0.09 eV  ([1,3] shift of a group)
→ C=[NH+][C-]=C=C=C=N: barrier 1.63 ± 0.09 eV  (ring opening)
→ N=C=CC#CC=N: barrier 4.17 ± 0.02 eV

Reactions of N#CCc1ccc(N)s1
→ N#CC/C(S)=C/C=C=N: barrier 2.91 ± 0.03 eV
→ N#CCC1=CCC(=N)S1: barrier 3.28 ± 0.03 eV  ([1,3] hydrogen shift)
→ N#C/C=C1\C=CC(N)S1: barrier 3.66 ± 0.03 eV  ([1,5] hydrogen shift)
→ N#C/C=C1/C=CC(N)S1: barrier 3.72 ± 0.03 eV  ([1,5] hydrogen shift)
→ N#CC=C=C/C=C(/N)S: barrier 3.75 ± 0.03 eV
→ N#CCC=C=CC(N)=S: barrier 3.97 ± 0.03 eV
→ N#CCC1C=CC(=N)S1: barrier 4.36 ± 0.03 eV  ([1,5] hydrogen shift)